Computed reactions, easiest found (electronic energies, gas phase; products apart; machine-learned potential, ±3 kJ/mol)

reaction, reaction energy, barrier (kJ/mol)
CC1=CC1(N)F -> CC1=CC1=N.F | 63 | 120
CC1=CC1(N)F -> CC1=C(N)C1F | -6 | 133
C=C(CN)C(=C)C(C)=O -> CC(=O)C1=C(CN)CC1 | 16 | 161
C=C(CN)C(=C)C(C)=O -> C=C1[C@@H](N)[C@@]1(C)C(C)=O | 61 | 228
C=C(CN)C(=C)C(C)=O -> C.C=C1CNC(=O)C1=C | -49 | 298
C=C(CN)C(=C)C(C)=O -> CC1=C2CNCC2(C)O1 | 95 | 365
C=C(CN)C(=C)C(C)=O -> C=CC(=C)C(C)=O.C=N | 94 | 428